Addition, calculated barrier and reaction energy (gas phase, electronic energies; relative to separate molecules; closed-shell steps only; from a machine-learned potential)

(barrier, reaction energy; kcal/mol)
BCCC(C)S.C=C=C=C[SiH3] | C=C=C[C@H]([SiH3])BCC[C@H](C)S | -1.0 ± 0.8 | -43.5 ± 0.8
C#CC(=O)C=C.C1[C@@H]2C[C@H]1S2 | C#C/C(O)=C/C[C@@]12C[C@@H](C1)S2 | 47.8 ± 0.8 | -20.9 ± 0.8
CC(F)=S.O[C@]12S[C@H]1[C@@H]2S | C[C@](F)(S)O[C@]12S[C@H]1[C@@H]2S | 30.1 ± 0.7 | -14.0 ± 0.7
C=CCC(O)=S.OC1=NC(O)C1 | C=CC[C@](O)(S)OC1=N[C@H](O)C1 | 37.1 ± 0.9 | -2.5 ± 0.8
N=C=C1COC1.O=CSC#CBr | N=C(C1=COC1)C(O)SC#CBr | 34.5 ± 0.8 | -27.5 ± 0.8
C=CC(F)P.O=C(Cl)/N=N\Br | F/C(P)=C\COC(Cl)/N=N\Br | 45.5 ± 0.8 | -3.8 ± 0.8
CCCSPC.F/N=C1[C-]=[NH+]\1 | CCCSP(C)C1N/C1=N/F | 6.6 ± 0.8 | -68.7 ± 0.8
CNC=N.Cl/C=C\C1CC1 | CN(C=N)C(Cl)CC1CC1 | 67.1 ± 0.7 | -22.7 ± 0.7
CC1OC=C1Cl.O=C1OP1 | C[C@H]1O[C@H](OC2=PO2)[C@H]1Cl | 29.3 ± 0.8 | -2.3 ± 2.1
C=CCON.NCC(O)CCl | NCC(O)(CCl)CCCON | 86.5 ± 0.8 | -25.7 ± 0.8